[1,5] hydrogen shift, calculated (gas phase, no zero-point energy; closed-shell steps only; machine-learned potential, ±0.03 eV)

barrier, reaction energy in eV
CCN/C=C(\N=O)C1CC1>>CC/N=C/C(=N\O)C1CC1  0.06  -0.41
C=N/C(C)=C1/CN1>>C/N=C(/C)C1=NC1  1.29  -0.27
C=C=C=NC(=S)C1=CN=CC1>>C=C=C=NC(=S)C1C=CN=C1  1.43  0.39
CC(C)=C(N=C=O)N(C)C>>C=[N+](C)C(/N=C\[O-])=C(C)C  2.56  1.58
C=C1C(C)=C(Cl)C1C>>CC1=C(C)C(Cl)=C1C  3.64  1.36